Calculated reaction energies (gas phase, electronic energies; reactants and products apart)

O=C1C(Cl)=CC(=O)[CH:2]=[CH:1]1.[O+](=[O:3])[O-:4] → O=C1C(Cl)=CC(=O)[C@H:2]2[C@@H:1]1[O:3]O[O:4]2 ([3+2] cycloaddition): formed C1–O3, C2–O4; reaction energy -42 ± 1 kcal/mol

O=C1C=CC(=O)[C:2](Cl)=[CH:1]1.[O+](=[O:3])[O-:4] → O=C1C=CC(=O)[C@:2]2(Cl)[C@H:1]1[O:3]O[O:4]2 ([3+2] cycloaddition): formed C1–O3, C2–O4; reaction energy -42 ± 1 kcal/mol

O=C1C(S)=CC(=O)[CH:2]=[CH:1]1.c1c[cH:4][nH][cH:3]1 → O=C1C(S)=CC(=O)[C@@H:2]2[C@H:1]1[C@H:3]1C=C[C@@H:4]2N1 ([4+2] cycloaddition): formed C1–C3, C2–C4; reaction energy -2 ± 1 kcal/mol

O=C1C=CC(=O)[C:2](S)=[CH:1]1.c1c[cH:4][nH][cH:3]1 → O=C1C=CC(=O)[C@:2]2(S)[C@H:1]1[C@@H:4]1C=C[C@H:3]2N1 ([4+2] cycloaddition): formed C1–C4, C2–C3; reaction energy +3 ± 1 kcal/mol

O=C1C(S)=CC(=O)[CH:2]=[CH:1]1.c1c[nH:4]c[cH:3]1 → O=C1C(S)=CC(=O)[CH2:2][C@H:1]1[C@@H:3]1C=C[N:4]=C1 (addition): broken N4–H5; formed C1–C3, C2–H5; reaction energy -3 ± 1 kcal/mol

O=C1C=CC(=[O:1])C(S)=[CH:2]1.c1c[cH:3][cH:4][nH]1 → O=C1C=CC2=C(S)[C@H:2]1[C@@H:3]1C=CN[C@@H:4]1[O:1]2 ([4+2] cycloaddition): formed O1–C4, C2–C3; reaction energy +54 ± 1 kcal/mol

COC(=O)[C:2]1=[CH:1]C(=O)C=CC1=O.[O+](=[CH2:3])[O-:4] → COC(=O)[C@:2]12C(=O)C=CC(=O)[C@H:1]1[O:4]O[CH2:3]2 ([3+2] cycloaddition): formed C1–O4, C2–C3; reaction energy -58 ± 1 kcal/mol

COC(=O)[C:2]1=[CH:1]C(=O)C=CC1=O.[O+](=[CH2:3])[O-:4] → COC(=O)[C@@:2]12C(=O)C=CC(=O)[C@@H:1]1[CH2:3]O[O:4]2 ([3+2] cycloaddition): formed C1–C3, C2–O4; reaction energy -57 ± 1 kcal/mol

C=[O+:3][O-:4].COC(=O)C1=CC(=O)[CH:2]=[CH:1]C1=O → C=[O:3].COC(=O)C1=CC(=O)[C@H:2]2[C@@H:1](C1=O)[O:4]2 (exchange): broken O3–O4; formed C1–O4, C2–O4; reaction energy -72 ± 1 kcal/mol

C=[O+:3][O-:4].COC(=O)C1=CC(=O)C=C[C:2]1=[O:1] → C=[O:3].COC(=O)C1=CC(=O)C=C[C:2]12[O:1][O:4]2 (exchange): broken O3–O4; formed O1–O4, C2–O4; reaction energy -20 ± 1 kcal/mol

COC(=O)C1=CC(=[O:2])[CH:1]=CC1=O.[O+](=[CH2:3])[O-:4] → COC(=O)C1=CC([O:2][CH2:3]O[OH:4])=[C:1]=CC1=O (addition): broken C1–H5; formed O2–C3, H5–O4; reaction energy +7 ± 2 kcal/mol

O=C1C=CC(=O)C(C(=O)O[CH3:1])=C1.[O+](=[CH2:2])[O-:3] → O=C1C=CC(=O)C(C(=O)O[CH2:1][CH2:2]O[OH:3])=C1 (addition): broken C1–H4; formed C1–C2, H4–O3; reaction energy -54 ± 1 kcal/mol

Cl[CH:3](C=[O:4])[CH2:2][NH2:1] → Cl/[CH:3]=C/[OH:4].[NH:1]=[CH2:2] (fragmentation): broken N1–H5, C2–C3; formed O4–H5; reaction energy +34 ± 1 kcal/mol

ClC(C[NH2:1])[CH:2]=[O:3] → Cl[C@@H]1C[NH:1][C@H:2]1[OH:3] (rearrangement): broken N1–H4; formed N1–C2, O3–H4; reaction energy +11 ± 1 kcal/mol

ClC(C[NH2:1])[CH:2]=[O:3] → Cl[C@@H]1C[NH:1][C@@H:2]1[OH:3] (rearrangement): broken N1–H4; formed N1–C2, O3–H4; reaction energy +12 ± 1 kcal/mol

ClC([CH2:2][NH2:1])[CH:3]=[O:4] → ClC([CH:2]=[NH:1])[CH2:3][OH:4] (rearrangement): broken N1–H5, C2–H6; formed C3–H6, O4–H5; reaction energy +3 ± 1 kcal/mol

N[CH2:1][CH:2](C=O)[Cl:3] → N/[CH:1]=[CH:2]/C=O.[ClH:3] (loss of hydrogen chloride): broken C1–H4, C2–Cl3; formed Cl3–H4; reaction energy +5 ± 1 kcal/mol

NC[CH:1](Cl)C=[O:2] → NC/[C:1](Cl)=C\[OH:2] ([1,3] hydrogen shift): broken C1–H3; formed O2–H3; reaction energy +4 ± 1 kcal/mol

CC(C)(C)[CH:2]1C[NH+:1]1[BH2-:3]C → CC(C)(C)[CH2:2]C[NH:1][BH:3]C (rearrangement): broken N1–C2, B3–H4; formed C2–H4; reaction energy -46 ± 1 kcal/mol

CC(C)(C)C1[CH2:1][NH+:2]1[BH2-:3]C → CC(C)(C)C([CH3:1])[NH:2][BH:3]C (rearrangement): broken C1–N2, B3–H4; formed C1–H4; reaction energy -48 ± 1 kcal/mol

C[BH2-][NH+:2]1[CH2:1][CH:3]1C(C)(C)C → C[BH2-]/[NH+:2]=[C:3](\C(C)(C)C)[CH3:1] (rearrangement): broken C1–N2, C3–H4; formed C1–H4; reaction energy -14 ± 1 kcal/mol

CC(C)(C)C1[NH+]([BH2-:2]C)[CH2:1]1 → CC(C)(C)C1[NH+]([BH:2]C)[CH-:1]1.[H:3][H:4] (loss of hydrogen): broken C1–H3, B2–H4; formed H3–H4; reaction energy +59 ± 1 kcal/mol

CC(C)(C)C1[NH+]([BH2-:3][CH3:2])[CH2:1]1 → CC(C)(C)C1[NH+]([BH2:3])[CH-:1]1.[CH4:2] (loss of methane): broken C1–H4, C2–B3; formed H4–C2; reaction energy +55 ± 1 kcal/mol

Br[C@@H]1C[C@@H]1C[SH:1].C1C[C:3](=[NH:2])SO1 → Br[C@@H]1C[C@@H]1C[S:1][C@@:3]1([NH2:2])CCOS1 (addition): broken S1–H4; formed S1–C3, H4–N2; reaction energy -12 ± 1 kcal/mol

Br[C@H]1C[C@H]1C[SH:1].N=[C:2]1CCO[S:3]1 → N=[C:2](CCO[SH:3])[S:1]C[C@@H]1C[C@@H]1Br (two become one): broken S1–H4, C2–S3; formed S1–C2, H4–S3; reaction energy -4 ± 1 kcal/mol

C=CC[C:2]1=[CH:1]C(=O)C=CC1=O.C[BH2:3] → C=CC[C@@H:2]1C(=O)C=CC(=O)[C@H:1]1[BH:3]C (addition): broken B3–H4; formed C1–B3, C2–H4; reaction energy -27 ± 1 kcal/mol

CNC=[C:1]=[CH:2]Br.Cn1[nH]o[nH:4]c[cH:3]1 → CN/C=[CH:1]/[C@@H:2](Br)[C@@H:3]1C=[N:4]ONN1C (addition): broken N4–H5; formed C1–H5, C2–C3; reaction energy -42 ± 1 kcal/mol